Calculated reactions and barriers (gas phase, electronic energies; reactants and products apart; closed-shell steps only; from a machine-learned potential)

CN[C@H](C(N)N)[NH:1][C@@H:2](C)[F:3] → CNC(C(N)N)/[N:1]=[CH:2]/C.[FH:3] (loss of hydrogen fluoride): broken N1–H4, C2–F3; formed F3–H4; barrier 1.73 ± 0.03 eV; energy change +0.59 ± 0.03 eV

CN[C@@H](N[C@@H:1]([CH3:2])[F:3])C(N)N → CNC(N[CH:1]=[CH2:2])C(N)N.[FH:3] (loss of hydrogen fluoride): broken C1–F3, C2–H4; formed F3–H4; barrier 1.74 ± 0.03 eV; energy change +0.84 ± 0.03 eV

CN[C@@H](N[C@@H](C)F)[CH:1]([NH2:2])[NH2:3] → CN[C@@H](N[C@@H](C)F)[CH:1]=[NH:3].[NH3:2] (loss of ammonia): broken C1–N2, N3–H4; formed N2–H4; barrier 2.70 ± 0.03 eV; energy change +0.76 ± 0.03 eV

C[C@H](F)[NH:3][C@H:2](C(N)N)[NH:1]C → C/[N:1]=[CH:2]\C(N)N.CC(F)[NH2:3] (fragmentation): broken N1–H4, C2–N3; formed N3–H4; barrier 2.88 ± 0.03 eV; energy change +0.91 ± 0.03 eV

CN[C@@H:1](N[C@@H](C)F)C(N)[NH2:2] → CN[C-:1](N[C@@H](C)F)[C@@H](N)[NH3+:2] ([1,3] hydrogen shift): broken C1–H3; formed N2–H3; barrier 3.02 ± 0.03 eV; energy change +2.79 ± 0.03 eV

CN[C@@H:1]([NH:2][C@@H](C)F)[CH:3](N)N → CN[CH2:1][C:3](N)(N)[NH:2]C(C)F (rearrangement): broken C1–N2, C3–H4; formed C1–H4, N2–C3; barrier 4.26 ± 0.03 eV; energy change -0.03 ± 0.03 eV

* * *

CC[C@H:1]([NH:2]C)[C@H:3](C)N(C)P → CC/[CH:1]=[N:2]/C.CN(P)[CH2:3]C (fragmentation): broken C1–C3, N2–H4; formed C3–H4; barrier 4.53 ± 0.03 eV; energy change +0.75 ± 0.03 eV

* * *

COC[C:2](COCS)([NH:1]C)[CH3:3] → COC[C:2](COCS)=[CH2:3].C[NH2:1] (loss of methylamine): broken N1–C2, C3–H4; formed N1–H4; barrier 3.37 ± 0.03 eV; energy change +0.91 ± 0.03 eV

CNC(C)(COC)[CH2:1][O:2][CH2:3]S → CNC(C)(COC)[CH:1]=[O:2].S[CH3:3] (loss of methanethiol): broken C1–H4, O2–C3; formed C3–H4; barrier 3.39 ± 0.03 eV; energy change +0.18 ± 0.03 eV

COCC(C)(CO[CH2:3]S)[NH:2][CH3:1] → COC[C@@](C)(CO[C@H:3](S)[CH3:1])[NH2:2] (rearrangement): broken C1–N2, C3–H4; formed C1–C3, N2–H4; barrier 4.50 ± 0.09 eV; energy change -0.49 ± 0.03 eV

CN[C:1](COC)([CH3:2])[CH2:3]OCS → CN/[C:1](COC)=[CH:3]/OCS.[CH4:2] (loss of methane): broken C1–C2, C3–H4; formed C2–H4; barrier 4.80 ± 0.09 eV; energy change +0.78 ± 0.03 eV

CNC(COCS)(C[O:2][CH3:3])[CH3:1] → CNC(COCS)(C[OH:2])[CH2:1][CH3:3] (rearrangement): broken C1–H4, O2–C3; formed C1–C3, O2–H4; barrier 4.90 ± 0.09 eV; energy change -0.44 ± 0.03 eV

* * *

CS[C:1]C1=CC1.F/N=N/[C:2](/N=N/Br)=[NH:3] → CS[C@@:1]1(C2=CC2)[C@@:2](/N=N/F)(/N=N/Br)[NH:3]1 ([2+1] cycloaddition): formed C1–C2, C1–N3; barrier 0.10 ± 0.04 eV; energy change -1.89 ± 0.04 eV

CS[C:1]C1=CC1.F/N=N/[C:2](=[NH:3])/[N:4]=[N:5]/[Br:6] → CS[CH:1](C1=CC1)[Br:6].F/N=N/[C:2]#[N:3].[N:4]#[N:5] (loss of nitrogen): broken C2–N4, N3–H7, N5–Br6; formed C1–Br6, C1–H7; barrier 0.16 ± 0.04 eV; energy change -4.48 ± 0.04 eV